Easiest reactions found, calculated (gas phase, electronic energies; ±0.6 kcal/mol)

# C/C(N)=C1/CCON1C
- C/N=C(\CCO)C(C)=N: barrier 29.3 kcal/mol   reaction energy -33.5 kcal/mol